Easiest reactions found, calculated (electronic energies, gas phase; reactants and products apart; closed-shell steps only; from a machine-learned potential, ±0.5 kcal/mol)

CC(=N)C=O.c1ccncc1
  C[C@@]1(C=O)N[C@H]2C=C[C@@H]1C=N2   energy change 8 kcal/mol; barrier 30 kcal/mol  ([4+2] cycloaddition)
  C[C@@]1(C=O)N[C@H]2C=C[C@@H]1N=C2   energy change 9 kcal/mol; barrier 33 kcal/mol  ([4+2] cycloaddition)
  C=C(C=O)NC1C=NC=CC1   energy change 18 kcal/mol; barrier 58 kcal/mol  (addition)

---

O=C1CC[C@@H]2N[C@H]12
  NC1C=CCC1=O   energy change -10 kcal/mol; barrier 71 kcal/mol
  OC1=CC[C@@H]2N[C@H]12   energy change 13 kcal/mol; barrier 75 kcal/mol  ([1,3] hydrogen shift)
  O[C@@]12CC[C@H]3[C@H]1N32   energy change 22 kcal/mol; barrier 78 kcal/mol
  O=C1C=NCCC1   energy change -11 kcal/mol; barrier 83 kcal/mol

---

N=CC[SiH3]
  C=CN[SiH3]   energy change -10 kcal/mol; barrier 29 kcal/mol  ([1,3] shift of a group)
  [NH2+]=CC[SiH2-]   energy change 30 kcal/mol; barrier 48 kcal/mol  ([1,4] hydrogen shift)
  N/C=C\[SiH3]   energy change 0 kcal/mol; barrier 60 kcal/mol  ([1,3] hydrogen shift)
  C1C[SiH2]N1   energy change -12 kcal/mol; barrier 71 kcal/mol
  N=CC=[SiH2].[H][H]   energy change 52 kcal/mol; barrier 87 kcal/mol  (loss of hydrogen)